[R]C1=CCC1 with cyclopentadiene (addition): computed barriers for 6 substituents R (gas phase, no zero-point energy; relative to separate molecules; lowest routes found)

R = propargyl: C#CCC1=CCC1.C1=CCC=C1 → C#CC[C@H]1CC[C@@H]1C1C=CC=C1

barrier, reaction energy (kJ/mol)
- acetamido  146 ± 4  -108 ± 4
- bromo  126 ± 3  -124 ± 3
- trifluoromethoxy  136 ± 4  -122 ± 4
- H  120 ± 2  -120 ± 2
- fluoromethyl  118 ± 3  -120 ± 3
- propargyl  124 ± 2  -118 ± 2